Retro-[4+2] cycloaddition, calculated reaction energy and barrier (gas phase, no zero-point energy; products apart; closed-shell steps only; machine-learned potential)

reaction energy, barrier in kcal/mol
- S=C1C=NC2=CC2=N1 → C#N.S=C=NC1=C=C1: 19.1 ± 0.6, 68.6 ± 0.6
- C[C@@H]1C[C@@H](O)N=CN1C#CN → C=CC.NC#C/N=C/N=C\O: 28.9 ± 0.8, 52.7 ± 0.8
- C#CC(C)(O)C1=C=COCC1 → C#CC(C)(O)C#CC=O.C=C: 10.7 ± 0.4, 39.2 ± 0.5
- CCC1=CCC(C)=C(C)S1 → C=CC(=S)CC.CC#CC: 52.6 ± 0.7, 71.2 ± 0.7
- CC1CC=C(Cl)OC1 → C=CC.C=CC(=O)Cl: 19.4 ± 0.6, 46.7 ± 0.6
- C#CC1CONC=C1C → C#C/C=C(/C)C=N.C=O: -11.4 ± 0.6, 31.3 ± 0.6
- CC1NNSC=C1CF → C/C=C(/C=S)CF.N=N: 26.4 ± 0.6, 32.9 ± 0.6
- CC1=C=CO[C@@]2(F)CC[C@@H]12 → CC#CC=O.FC1=CCC1: 13.4 ± 0.7, 43.5 ± 0.7
- CC1CC(CN)=C=CN1 → C=CC.N=CC#CCN: 15.5 ± 0.6, 47.0 ± 0.6
- NC1(OCO)CNCN=N1 → C=N.C=N/N=C(/N)OCO: 18.7 ± 0.8, 48.5 ± 0.7
- CC1=CS[C@@H](C)S[C@H]1CO → C/C(C=S)=C\CO.CC=S: 37.0 ± 0.7, 41.0 ± 0.7
- C=CC1=CCCCO1 → C=C.C=CC(=O)C=C: 31.6 ± 0.3, 54.7 ± 0.3